Loss of formaldehyde: 12 computed examples (gas phase, electronic energies; relative to the pair in contact; products in contact)

reaction energy in kcal/mol
COOCC1CCC1.[Cl-] | C=O.OCC1CCC1.[Cl-] | -60.9 ± 0.6
COOCOC(C)=O.C[O-] | C=O.CC(=O)OC[O-].CO | -83.3 ± 0.4
COOC.[O-]O | C=O.C[O-].OO | -68.6 ± 0.2
COOCCCO.[N-]=[N+]=[N-] | C=O.OCCCO.[N-]=[N+]=[N-] | -60.7 ± 0.7
COOC.O=N[O-] | C=O.CO.O=N[O-] | -60.1 ± 0.5
COOCCN.[N-]=[N+]=[N-] | C=O.NCCO.[N-]=[N+]=[N-] | -56.0 ± 0.6
COOC.[O-]O | C=O.CO.[O-]O | -66.9 ± 0.2
C=C[O-].COOCC=O | C=C[O-].C=O.O=CCO | -66.8 ± 0.4
COOCOC(F)(F)F.C[S-] | C=O.COSC.[O-]C(F)(F)F | -64.7 ± 0.8
COOCCC#N.[Cl-] | C=O.N#CCCO.[Cl-] | -67.9 ± 0.6
C#CCOOC.[F-] | C#CCO.C=O.[F-] | -68.4 ± 0.5
COOC.[N-]=[N+]=[N-] | C=O.CO.[N-]=[N+]=[N-] | -59.9 ± 0.5